Calculated reactions, lowest barriers found (gas phase, electronic energies; products apart; ±0.02 eV)

product, barrier, reaction energy (eV)

C=C(CCN)COC
C=C(C)CCN.C=O	2.16	0.31
COCC1CCNC1	2.95	-0.43
C=C(C)COC.C=N	4.40	0.89